Calculated barriers (gas phase, electronic energies; machine-learned potential)

reaction, barrier (kcal/mol)
O=NCN1ON1S>>C=NN(S)ON=O  22.3 ± 0.5
O=NCN1ON1S>>O=NC/N=[N+](/[O-])S  25.3 ± 2.1
O=NCN1ON1S>>N#[S+].O=NCN[O-]  28.9 ± 0.6
O=NCN1ON1S>>O=NCN(O)N=S  32.9 ± 2.1
O=NCN1ON1S>>O=N/C=N/N(O)S  50.7 ± 0.5